Calculated reactions, lowest barriers found (gas phase, no zero-point energy; products apart; from a machine-learned potential, ±0.03 eV)

Reactant: BCC(F)/C=N/O/C=C/F
Product: BF.C=C/C=N/O/C=C/F
Barrier: 0.86 eV
Reaction energy: -1.00 eV

Reactant: BCC(F)/C=N/O/C=C/F
Product: BCC(F)C#N.O=CCF
Barrier: 1.03 eV
Reaction energy: -1.53 eV

Reactant: BCC(F)/C=N/O/C=C/F
Product: F[C@H]1/C=N\[C@@H](F)/C=[O+]\[BH2-]C1
Barrier: 1.70 eV
Reaction energy: -2.22 eV

Reactant: BCC(F)/C=N/O/C=C/F
Product: BC/C(F)=C\NO/C=C/F
Barrier: 3.01 eV
Reaction energy: 0.51 eV

Reactant: BCC(F)/C=N/O/C=C/F
Product: BCC=C=NO/C=C/F.F
Barrier: 3.24 eV
Reaction energy: 1.15 eV